Isomers, calculated energies in kJ/mol (gas phase, electronic energies; best shapes found; from a machine-learned potential, ±2 kJ/mol)

CC(C)=C(O)C(F)=S  0
CC(=S)/C(O)=C(/C)F  3
CC(C)(F)C(=O)C=S  15
CC(C)(F)C(O)=C=S  72